Easiest reactions found, calculated (electronic energies, gas phase; products apart)

reaction, reaction energy, barrier (kcal/mol)
OC(Cl)CF>>Cl.O=CCF,13.0 ± 0.3,39.3 ± 0.3
OC(Cl)CF>>OC(F)CCl,-7.0 ± 0.3,52.6 ± 0.4
OC(Cl)CF>>F.O=CCCl,6.5 ± 0.3,53.6 ± 0.5
OC(Cl)CF>>Cl.O/C=C/F,23.4 ± 0.4,54.7 ± 0.3
OC(Cl)CF>>C=C(O)Cl.F,11.4 ± 0.3,71.8 ± 0.3
OC(Cl)CF>>CF.O=CCl,12.7 ± 0.3,91.1 ± 0.3
OC(Cl)CF>>O=C(Cl)CF.[H][H],21.1 ± 0.3,92.0 ± 0.4
CSC(O)Cl>>CSC=O.Cl,0.7 ± 0.4,23.0 ± 0.4
CSC(O)Cl>>CS.O=CCl,9.3 ± 0.4,46.4 ± 0.3
CSC(O)Cl>>CCl.OC=S,9.9 ± 0.4,76.0 ± 0.3
CSC(O)Cl>>CO.S=CCl,26.8 ± 0.4,79.3 ± 0.3
CSC(O)Cl>>CSC(=O)Cl.[H][H],11.8 ± 0.3,87.8 ± 0.4
OC(Cl)c1ccccc1>>Cl.O=Cc1ccccc1,6.4 ± 0.6,26.4 ± 0.7
OC(Cl)c1ccccc1>>Cl[C@H]1O[C@@]12C=CC=CC2,44.1 ± 0.6,77.2 ± 0.8
OC(Cl)c1ccccc1>>O=CCl.c1ccccc1,11.6 ± 0.6,84.3 ± 0.8
CS(=O)(=O)C(O)Cl>>CS(=O)(=O)C=O.Cl,14.2 ± 0.5,48.5 ± 0.5
CS(=O)(=O)C(O)Cl>>C=S(=O)(O)C(O)Cl,45.4 ± 0.5,64.3 ± 0.5
CS(=O)(=O)C(O)Cl>>CS(=O)(O)=C(O)Cl,56.1 ± 0.5,65.9 ± 0.5
CS(=O)(=O)C(O)Cl>>CS(=O)O.O[C]Cl,57.8 ± 0.5,66.0 ± 0.5
CS(=O)(=O)C(O)Cl>>CC(O)S(=O)(=O)Cl,-6.1 ± 0.5,75.6 ± 0.5